Computed reactions, easiest found (gas phase, electronic energies; relative to separate molecules; products apart, ions in contact)

Start: CN(C)/C=C(\Cl)CO

| product | barrier (kJ/mol) | reaction energy (kJ/mol) | kind |
|---|---|---|---|
| C=[N+](C)[CH-]C(Cl)CO | 200 ± 2 | 83 ± 2 | [1,4] hydrogen shift |
| C=C(Cl)C(O)N(C)C | 233 ± 2 | -14 ± 2 | [1,3] shift of a group |
| CN(C)[C@H]1OC[C@@H]1Cl | 267 ± 2 | 19 ± 2 |  |
| CN(C)C=C=CO.Cl | 290 ± 2 | 107 ± 2 | loss of hydrogen chloride |
| CN(C)CC1(Cl)CO1 | 319 ± 2 | 50 ± 2 |  |
| CN(C)/C=C(\Cl)C=O.[H][H] | 365 ± 2 | 75 ± 2 | loss of hydrogen |

---

Start: C=C(C=S)C(=C=O)CC

| product | barrier (kJ/mol) | reaction energy (kJ/mol) | kind |
|---|---|---|---|
| CCC1=C2CC2SC1=O | 85 ± 3 | 43 ± 3 |  |
| CCC1=C(C=S)CC1=O | 129 ± 3 | -1 ± 3 | ring closure (ring of 4) |
| CCC12CC1=CSC2=O | 132 ± 9 | 64 ± 3 |  |
| C=C1C(=S)C1(C=O)CC | 196 ± 9 | 115 ± 3 |  |
| CC1=CSC(=O)C12CC2 | 242 ± 9 | -99 ± 3 |  |
| C=C1CSC(=O)/C1=C/C | 254 ± 9 | -107 ± 3 |  |
| C/C=C(C#[O+])\C(C)=C\[S-] | 255 ± 9 | 126 ± 9 | [1,4] hydrogen shift |

---

Start: CN(N)C=C=N.O=NCC(=O)Cl

| product | barrier (kJ/mol) | reaction energy (kJ/mol) | kind |
|---|---|---|---|
| CN(N)C(C#N)ONCC(=O)Cl | 13 ± 4 | -214 ± 4 | addition |
| CN(N)C=C=[NH2+].O=N/C=C(\[O-])Cl | 55 ± 4 | -19 ± 4 | hydrogen transfer between molecules |

---

Start: CN1C=NON=C(S)C1

| product | barrier (kJ/mol) | reaction energy (kJ/mol) | kind |
|---|---|---|---|
| CN1C=NONC(=S)C1 | 115 ± 3 | -44 ± 3 | [1,3] hydrogen shift |
| CN1CC(S)=NOC1=N | 309 ± 3 | -195 ± 3 |  |

---

Start: O=C(CS)CCl.OC1(CS)OP1

| product | barrier (kJ/mol) | reaction energy (kJ/mol) | kind |
|---|---|---|---|
| O[C@](CS)(CCl)SC[C@]1(O)OP1 | 125 ± 4 | -55 ± 4 | addition |
| O[C@](CS)(CCl)P1O[C@]1(O)CS | 138 ± 4 | -75 ± 4 | addition |
| CS.O=C(CCl)P1OC1(O)CS | 272 ± 4 | -15 ± 4 |  |

---

Start: C=C(N)/C(=C/NS)C(=C)OS

| product | barrier (kJ/mol) | reaction energy (kJ/mol) | kind |
|---|---|---|---|
| C=C(N)C(/C=N/S)=C(/C)OS | 108 ± 3 | -13 ± 3 | [1,5] hydrogen shift |
| C=C(N)C(/C=[NH+]/S)=C(\C)O[S-] | 112 ± 3 | 14 ± 3 | [1,4] hydrogen shift |
| C=C(N)/C(C=N)=C(/CS)OS | 195 ± 3 | -41 ± 3 | [1,5] shift of a group |
| C=C1OSCC(N)/C1=C/NS | 297 ± 9 | -59 ± 3 |  |